Calculated barriers (gas phase, electronic energies; from a machine-learned potential, ±3 kJ/mol)

reactant: Fc1ccc(C2CCC2)[nH]1
product: FC1=NC(C2CCC2)C=C1
barrier: 188 kJ/mol

reactant: Fc1ccc(C2CCC2)[nH]1
product: FC1C=CC(C2CCC2)=N1
barrier: 215 kJ/mol

reactant: Fc1ccc(C2CCC2)[nH]1
product: C1=CC=C(C2CCC2)N=1.F
barrier: 359 kJ/mol

---

reactant: O=Cc1ccc(CCl)[nH]1
product: O=CC1=NC(CCl)C=C1
barrier: 229 kJ/mol

reactant: O=Cc1ccc(CCl)[nH]1
product: O=CC1C=CC(CCl)=N1
barrier: 237 kJ/mol

reactant: O=Cc1ccc(CCl)[nH]1
product: N=C(C=C=CC=O)CCl
barrier: 464 kJ/mol

---

reactant: c1ccc(Cc2ccc[nH]2)cc1
product: C1=CC(Cc2ccccc2)=NC1
barrier: 205 kJ/mol